Computed reactions and their energies (electronic energies, gas phase; relative to separate molecules; products apart, ions in contact; closed-shell steps only; machine-learned potential)

C1=NC[CH:4]=C1[PH2:3].C[C:1](ONS)=[O:2] → C[C@@:1](ONS)([OH:2])[C@@H:4]1CN=CC1=[PH:3] (addition): broken P3–H5; formed C1–C4, O2–H5; reaction energy -1.1 ± 0.8 kcal/mol


c1cc[cH:4]c([O:3][C:1]2([CH3:2])OCCO2)c1 → C1=CC(=[O:3])[CH2:4]C=C1.C1CO[C:1](=[CH2:2])O1 (fragmentation): broken C1–O3, C2–H5; formed C4–H5; reaction energy 42.5 ± 0.5 kcal/mol

C[C:2]1([O:3][c:4]2ccccc2)OCC[O:1]1 → C[C:2](OCC[O:1][c:4]1ccccc1)=[O:3] (rearrangement): broken O1–C2, O3–C4; formed O1–C4; reaction energy -8.6 ± 0.5 kcal/mol

CC1(Oc2cc[cH:2]c[cH:1]2)OCCO1 → CC1(OC2=CC=[C:2]=C[CH2:1]2)OCCO1 (rearrangement): broken C2–H3; formed C1–H3; reaction energy 76.7 ± 0.6 kcal/mol


CC(C)OCC([OH:1])=[S:2] → CC(C)OCC(=[O:1])[SH:2] ([1,3] hydrogen shift): broken O1–H3; formed S2–H3; reaction energy -3.5 ± 0.6 kcal/mol

C[CH:1](C)[O:2][CH2:3]C(O)=[S:4] → C[C:1](C)=[O:2].OC(=[CH2:3])[SH:4] (loss of acetone): broken C1–H5, O2–C3; formed S4–H5; reaction energy 13.6 ± 0.6 kcal/mol

CC(OC[C:2](O)=[S:3])[CH3:1] → C[C@@H]1OC[C@:2](O)([SH:3])[CH2:1]1 (rearrangement): broken C1–H4; formed C1–C2, S3–H4; reaction energy -2.3 ± 0.6 kcal/mol

C[CH:2]([CH3:1])[O:3]CC(O)=S → C[CH:2]=[CH2:1].OC(=S)C[OH:3] (loss of propene): broken C1–H4, C2–O3; formed O3–H4; reaction energy 19.1 ± 0.6 kcal/mol

C[CH:1](C)OC[C:2](O)=[S:3] → C[C:1]1(C)OC[C:2]1(O)[SH:3] (rearrangement): broken C1–H4; formed C1–C2, S3–H4; reaction energy 12.2 ± 0.6 kcal/mol

CC(C)O[CH2:1][C:2](=S)[OH:3] → CC(C)O[CH:1]=[C:2]=S.[OH2:3] (loss of water): broken C1–H4, C2–O3; formed O3–H4; reaction energy 34.0 ± 0.6 kcal/mol


C=C[C@H](C)[C@:1](CC)([OH:2])[S:3]CC → C=CC(C)[C:1](CC)=[O:2].CC[SH:3] (fragmentation): broken C1–S3, O2–H4; formed S3–H4; reaction energy 10.6 ± 0.8 kcal/mol


CC([O-:1])[CH2:2][F:3] → CC1[O:1][CH2:2]1.[F-:3] (loss of fluoride): broken C2–F3; formed O1–C2; reaction energy 7.3 ± 0.4 kcal/mol

FCC([CH3:1])[O-:2] → FCC([CH2-:1])[OH:2] ([1,3] hydrogen shift): broken C1–H3; formed O2–H3; reaction energy 24.9 ± 0.3 kcal/mol

CC([O-:1])[CH2:2]F → CC([OH:1])[CH-:2]F ([1,3] hydrogen shift): broken C2–H3; formed O1–H3; reaction energy 28.4 ± 0.3 kcal/mol

C[CH:1]([O-])[CH2:2][F:3] → C[C:1](=O)[CH3:2].[F-:3] (loss of fluoride): broken C1–H4, C2–F3; formed C2–H4; reaction energy -27.5 ± 0.4 kcal/mol

C[CH:1]([O-:2])[CH2:3][F:4] → C[C:1]([OH:2])=[CH2:3].[F-:4] (loss of fluoride): broken C1–H5, C3–F4; formed O2–H5; reaction energy -9.0 ± 0.4 kcal/mol

C[CH:1](CF)[O-:2] → C[C-:1](CF)[OH:2] ([1,2] hydrogen shift): broken C1–H3; formed O2–H3; reaction energy 31.2 ± 0.4 kcal/mol


CC#CC(N[OH:2])=[CH2:1] → CC#C/C(=[NH+]/[O-:2])[CH3:1] ([1,4] hydrogen shift): broken O2–H3; formed C1–H3; reaction energy -8.7 ± 0.5 kcal/mol

CC#CC(=[CH2:1])[NH:2][OH:3] → CC#CC([CH2:1][OH:3])=[NH:2] ([1,3] shift of a group): broken N2–O3; formed C1–O3; reaction energy -40.8 ± 0.5 kcal/mol

CC#CC(=[CH2:1])[NH:2]O → CC#C/C([CH3:1])=[N:2]\O ([1,3] hydrogen shift): broken N2–H3; formed C1–H3; reaction energy -16.4 ± 0.5 kcal/mol

CC#CC(N[OH:2])=[CH2:1] → CC#C/C(=[NH+]\[O-:2])[CH3:1] ([1,4] hydrogen shift): broken O2–H3; formed C1–H3; reaction energy -5.5 ± 0.5 kcal/mol

C=C(N[OH:3])[C:1]#[C:2]C → C=C1N[O:3]/[C:1]1=[CH:2]/C (rearrangement): broken O3–H4; formed C1–O3, C2–H4; reaction energy -4.0 ± 0.5 kcal/mol


COCC[C+:2](C)[CH2:1]OC → COCC[CH:2](C)/[CH:1]=[O+]/C ([1,2] hydrogen shift): broken C1–H3; formed C2–H3; reaction energy -15.0 ± 0.4 kcal/mol

COC[C+](CC[O:2]C)[CH3:1] → COCC(CC[OH+:2]C)=[CH2:1] ([1,5] hydrogen shift): broken C1–H3; formed H3–O2; reaction energy -2.8 ± 0.4 kcal/mol

CO[CH2:3][CH2:2][C+](C)C[O:1]C → CO[CH2:3][O+:1](C)CC(C)=[CH2:2] ([1,4] shift of a group): broken C2–C3; formed O1–C3; reaction energy -4.3 ± 0.4 kcal/mol

COC[C+:1]([CH3:2])[CH2:3]COC → COC[CH+:1][CH2:2][CH2:3]COC (rearrangement): broken C1–C3, C2–H4; formed C1–H4, C2–C3; reaction energy 19.8 ± 0.4 kcal/mol


CC(c1cccc[cH:2]1)[O-:1] → CC(c1cccc[c-:2]1)[OH:1] ([1,4] hydrogen shift): broken C2–H3; formed O1–H3; reaction energy 15.4 ± 0.4 kcal/mol

c1ccc(C([CH3:1])[O-:2])cc1 → c1ccc(C([CH2-:1])[OH:2])cc1 ([1,3] hydrogen shift): broken C1–H3; formed O2–H3; reaction energy 25.1 ± 0.4 kcal/mol

C[CH:1](c1ccccc1)[O-:2] → C[C-:1](c1ccccc1)[OH:2] ([1,2] hydrogen shift): broken C1–H3; formed O2–H3; reaction energy 14.8 ± 0.4 kcal/mol

c1ccc([CH:2]([CH3:1])[O-:3])cc1 → c1ccc([CH-:2][O:3][CH3:1])cc1 ([1,2] shift of a group): broken C1–C2; formed C1–O3; reaction energy 27.0 ± 0.5 kcal/mol


C#C[CH2:3][C:2]1(C)OCC[O:1]1 → C#C/[CH:3]=[C:2](\C)OCC[OH:1] (rearrangement): broken O1–C2, C3–H4; formed O1–H4; reaction energy 8.5 ± 0.4 kcal/mol

C([CH2:3][C:1]1([CH3:2])OCCO1)#[CH:4] → C(=[CH2:3])=[CH2:4].C1CO[C:1](=[CH2:2])O1 (fragmentation): broken C1–C3, C2–H5; formed C4–H5; reaction energy 24.2 ± 0.4 kcal/mol

C[C:2]1(C[C:3]#[CH:4])OCC[O:1]1 → C[C:2]12C[C:3]1=[CH:4][O:1]CCO2 (rearrangement): broken O1–C2; formed O1–C4, C2–C3; reaction energy 14.3 ± 0.4 kcal/mol

C#CC[C:3]1(C)[O:2][CH2:1][CH2:5][O:4]1 → C#CC[C:3](C)=[O:4].[CH:1](=[O:2])[CH3:5] (loss of acetaldehyde): broken C1–H6, O2–C3, O4–C5; formed C5–H6; reaction energy 6.7 ± 0.4 kcal/mol


CN=C=C(C)[C@@H](C)[O:1][C@H:2](C)[NH2:3] → CN=C=C(C)C(C)[OH:1].C[CH:2]=[NH:3] (fragmentation): broken O1–C2, N3–H4; formed O1–H4; reaction energy 17.2 ± 0.8 kcal/mol

CN=C=C(C)[C@H](C)O[C@@H:1]([CH3:2])[NH2:3] → CN=C=C(C)C(C)O[CH:1]=[CH2:2].[NH3:3] (loss of ammonia): broken C1–N3, C2–H4; formed N3–H4; reaction energy 20.5 ± 0.8 kcal/mol


N#C/[C:4](Cl)=N\[CH3:3].NCB[C:2](N)=[CH2:1] → N#C[C@:4](Cl)(N=[CH2:3])[CH2:1][C@@H:2](N)BCN (addition): broken C3–H5; formed C1–C4, C2–H5; reaction energy -10.4 ± 0.8 kcal/mol

C/N=C(/Cl)[C:3]#[N:4].NCBC(=[CH2:1])[NH2:2] → C/N=C(/Cl)[C:3]([CH2:1]C(BCN)=[NH:2])=[NH:4] (addition): broken N2–H5; formed C1–C3, H5–N4; reaction energy -5.6 ± 0.8 kcal/mol

C/[N:2]=C(/Cl)C#[N:3].C=C(N)[BH:1]CN → C=C(N)[B:1](CN)[N:3]=C=C(Cl)[NH:2]C (addition): broken B1–H4; formed B1–N3, H4–N2; reaction energy -22.9 ± 0.8 kcal/mol


COC(=O)[C:2]1([CH3:3])OCC[O:1]1 → COC(=O)[C:2](OCC[OH:1])=[CH2:3] (rearrangement): broken O1–C2, C3–H4; formed O1–H4; reaction energy 12.6 ± 0.4 kcal/mol

CO[C:3](=O)[C:1]1([CH3:2])OCCO1 → C1CO[C:1](=[CH2:2])O1.CO[CH:3]=O (fragmentation): broken C1–C3, C2–H4; formed C3–H4; reaction energy 25.0 ± 0.4 kcal/mol

COC([C:1]1(C)OC[CH2:3][O:2]1)=[O:4] → CO/C(=[C:1](\C)OC[CH:3]=[O:2])[OH:4] (rearrangement): broken C1–O2, C3–H5; formed O4–H5; reaction energy 30.8 ± 0.4 kcal/mol

COC(=O)[C:3]1(C)[O:2][CH2:1][CH2:5][O:4]1 → COC(=O)[C:3](C)=[O:2].[CH3:1][CH:5]=[O:4] (loss of acetaldehyde): broken C1–O2, C3–O4, C5–H6; formed C1–H6; reaction energy 8.4 ± 0.4 kcal/mol

COC(=O)[C:1]1(C)OC[CH2:3][O:2]1 → COC(=O)[CH:1](C)OC[CH:3]=[O:2] (rearrangement): broken C1–O2, C3–H4; formed C1–H4; reaction energy 6.8 ± 0.4 kcal/mol

CC1([C:1](=[O:2])[O:3][CH3:4])OCCO1 → CC1([C:1][OH:2])OCCO1.[O:3]=[CH2:4] (loss of formaldehyde): broken C1–O3, C4–H5; formed O2–H5; reaction energy 83.7 ± 0.4 kcal/mol